Lowest calculated barriers found (electronic energies, gas phase; reactants and products apart; closed-shell steps only; ±0.8 kcal/mol)

COC(=O)/C=C/[SiH3].N

| product | barrier (kcal/mol) | reaction energy (kcal/mol) | kind |
|---|---|---|---|
| COC(=O)/C=C/[SiH2]N.[H][H] | 42.5 | -7.6 |  |
| COC(=O)CC(N)[SiH3] | 44.8 | -11.8 | addition |
| COC(N)(O)/C=C/[SiH3] | 45.2 | 7.3 | addition |
| CO.NC(=O)/C=C/[SiH3] | 47.0 | 4.0 |  |
| COC(=O)C(N)C[SiH3] | 49.4 | -15.2 | addition |


COC(=O)/C=C\N.N

| product | barrier (kcal/mol) | reaction energy (kcal/mol) | kind |
|---|---|---|---|
| CO/C(O)=C/C(N)N | 30.9 | 18.2 | addition |
| CO.N/C=C\C(N)=O | 48.6 | 4.1 |  |


C=CC(=O)OC.Nc1ccccc1

| product | barrier (kcal/mol) | reaction energy (kcal/mol) | kind |
|---|---|---|---|
| CO/C(O)=C/CNc1ccccc1 | 20.8 | 6.1 | addition |
| COC(=O)[C@@H]1C[C@H]2C=C[C@@H]1C=C2N | 28.4 | 1.2 | [4+2] cycloaddition |
| COC1=CC[C@@H]2C=CC(N)=C[C@@H]2O1 | 42.9 | 24.1 | [4+2] cycloaddition |
| COC1=CC[C@@H]2C=CC=C(N)[C@@H]2O1 | 49.4 | 20.6 | [4+2] cycloaddition |
| COC1=CC[C@@H]2C=C(N)C=C[C@@H]2O1 | 50.7 | 23.8 | [4+2] cycloaddition |
| COC1=CC[C@@]2(N)C=CC=C[C@H]2O1 | 53.5 | 26.4 | [4+2] cycloaddition |
| C=C[C@@]1(OC)O[C@H]2C=C[C@]1(N)C=C2 | 58.8 | 44.6 | [4+2] cycloaddition |
| C=C(C(=O)OC)C1C=CCC=C1N | 65.7 | 8.2 | addition |
| CO/C(O)=C\Cc1cccc(N)c1 | 84.9 | 2.9 | addition |


COC(=O)/C=C\Cl.Nc1ccccc1

| product | barrier (kcal/mol) | reaction energy (kcal/mol) | kind |
|---|---|---|---|
| COC(=O)[C@@H]1[C@H]2C=C[C@](N)(C=C2)[C@@H]1Cl | 32.9 | 2.1 | [4+2] cycloaddition |
| COC(=O)[C@@H]1[C@H]2C=C[C@H](C(N)=C2)[C@@H]1Cl | 34.5 | -1.6 | [4+2] cycloaddition |
| COC(=O)[C@@H](CCl)[C@H]1C=CC=CC1=N | 45.6 | 1.3 | addition |
| CO[C@@](O)(/C=C\Cl)[C@@H]1C=CC=CC1=N | 49.5 | 31.3 | addition |
| COC=O.Cl/C=C\Nc1ccccc1 | 75.5 | 3.0 |  |


COC(=O)/C=C/[Si](C)(C)C.FB(F)F

| product | barrier (kcal/mol) | reaction energy (kcal/mol) | kind |
|---|---|---|---|
| C=[O+][B-](F)(F)F.C[Si](C)(C)CC=C=O | 38.4 | 27.6 |  |
| CF.C[Si](C)(C)/C=C/C(=O)OB(F)F | 54.4 | 15.7 |  |


COC(=O)/C=C\Br.FB(F)F

| product | barrier (kcal/mol) | reaction energy (kcal/mol) | kind |
|---|---|---|---|
| C[O+](C(Br)C=C=O)[B-](F)(F)F | 44.8 | 9.1 |  |
| COC1=CC(Br)[O+]1[B-](F)(F)F | 52.4 | 29.8 |  |
| CF.O=C(/C=C\Br)OB(F)F | 58.2 | 16.1 |  |
| C/[O+]=C(O)/C(=C\Br)[B-](F)(F)F | 65.7 | 14.5 | addition |


COC(=O)/C=C/Cl.FB(F)F

| product | barrier (kcal/mol) | reaction energy (kcal/mol) | kind |
|---|---|---|---|
| CO/C(=C/C(F)Cl)OB(F)F | 28.2 | 18.3 |  |
| C/[O+]=C(O)/C=C(/Cl)[B-](F)(F)F | 61.4 | 14.8 | addition |
| C/[O+]=C(O)/C(=C/Cl)[B-](F)(F)F | 67.8 | 17.4 | addition |


CC#C/C=C/C(=O)OC.FB(F)F

| product | barrier (kcal/mol) | reaction energy (kcal/mol) | kind |
|---|---|---|---|
| COC(=O)C(F)C=C=C(C)B(F)F | 56.3 | 24.0 |  |
| CC#C/C=C/C(=O)OB(F)F.CF | 56.3 | 15.8 |  |


COC(=O)/C=C/C=O.FB(F)F

| product | barrier (kcal/mol) | reaction energy (kcal/mol) | kind |
|---|---|---|---|
| COB(F)F.O=C/C=C/C(=O)F | 30.1 | 22.5 |  |
| CF.O=C/C=C/C(=O)OB(F)F | 56.1 | 16.8 |  |
| COC1=CC(C=O)[O+]1[B-](F)(F)F | 57.3 | 36.5 |  |
| C/[O+]=C(O)/C(=C\C=O)[B-](F)(F)F | 71.8 | 32.3 | addition |


COC(=O)/C=C\F.FB(F)F

| product | barrier (kcal/mol) | reaction energy (kcal/mol) | kind |
|---|---|---|---|
| COC(=O)[C@@H](F)[C@H](F)B(F)F | 50.0 | 24.9 |  |
| CF.O=C(/C=C\F)OB(F)F | 55.7 | 16.0 |  |
| COC(=O)/C=C(\F)B(F)F.F | 60.6 | 30.9 |  |


COC(=O)/C=C/CO.FB(F)F

| product | barrier (kcal/mol) | reaction energy (kcal/mol) | kind |
|---|---|---|---|
| CF.O=C(/C=C/CO)OB(F)F | 56.1 | 15.3 |  |
| C[O+](C(O)=C=CCO)[B-](F)(F)F | 69.8 | 34.2 | addition |


CO/C=C/C(=O)OC.FB(F)F

| product | barrier (kcal/mol) | reaction energy (kcal/mol) | kind |
|---|---|---|---|
| CF.CO/C=C/C(=O)OB(F)F | 55.0 | 14.5 |  |